Calculated reactions (gas phase, electronic energies; ±3 kJ/mol)

Reactant: CCC(Cl)C/C=C(\C)O
Product: C=C(O)[C@H]1C[C@@H]1CC.Cl
Barrier: 209 kJ/mol

Reactant: CCC(Cl)C/C=C(\C)O
Product: C/C=C\C/C=C(\C)O.Cl
Barrier: 234 kJ/mol

Reactant: CCC(Cl)C/C=C(\C)O
Product: CCC(Cl)CCC(C)=O
Barrier: 242 kJ/mol

Reactant: CCC(Cl)C/C=C(\C)O
Product: C=C=CCC(Cl)CC.O
Barrier: 350 kJ/mol

Reactant: CCC(Cl)C/C=C(\C)O
Product: CC#CCC(Cl)CC.O
Barrier: 353 kJ/mol

Reactant: CCC(Cl)C/C=C(\C)O
Product: C.CCC(Cl)CC=C=O
Barrier: 383 kJ/mol